Retro-[2+2] cycloaddition: 12 computed examples (gas phase, no zero-point energy; closed-shell steps only)

(barrier; kJ/mol)
CC1=NOC1Br → CC#N.O=CBr: 148 ± 9
C=C(C)C1(N)CNO1 → C=C(C)C(N)=O.C=N: 171 ± 9
CO[C@@]1(C)C[C@@H](Br)C1=O → C=C(C)OC.O=C=CBr: 218 ± 3
NC1=C(O)CO1 → C=O.NC#CO: 232 ± 2
CC[N+]1([B-](C)(C)C#N)CSC1 → C=S.C=[N+](CC)[B-](C)(C)C#N: 233 ± 9
C[C@@]1(C=O)C[C@@H](CO)O1 → C=C(C)C=O.O=CCO: 233 ± 9
C=C[C@@H]1CC[C@@H]1OCC → C=C.C=C/C=C\OCC: 239 ± 8
O=C1CC2(C(=S)NO)CCN12 → C=C=O.ONC(=S)C1=NCC1: 252 ± 3
C=CC(C=O)C1CSC1 → C=CC(C=C)C=O.C=S: 258 ± 9
C[C@@H]1S[C@@H](Cl)[C@@]1(C)Cl → C/C(Cl)=C/Cl.CC=S: 265 ± 9
C[C@@]1(CO)OC[C@@H]1N → C=CN.CC(=O)CO: 281 ± 2
C[C@@H]1C[C@H](C)[C@H]1N → C/C=C/N.C=CC: 296 ± 9